Calculated relative energies of isomers, kJ/mol (electronic energies, gas phase; best shapes found; from a machine-learned potential)

isomer,energy
CC1(C)C=N[SiH](O)CC1,0
CC(C)(C#N)CC[SiH2]O,73 ± 3
CC1(C)CC[SiH](O)C1=N,76 ± 3
CCC(C)(C#N)C[SiH2]O,85 ± 3
CC1(C)CC[SiH2]N=C1O,101 ± 3
CC(C)(C#N)C[CH-][SiH2][OH2+],331 ± 3

isomer,energy
CC1=CCC(=O)C1(Br)CCl,0
CC1=CC=C(O)C1(Br)CCl,51 ± 3
CC(/C=C\C=O)=C(\Br)CCl,111 ± 3
CC(/C=C\C=O)=C(/Br)CCl,117 ± 3
CC(=C/CC=O)/C(Br)=C/Cl,118 ± 3
C=C1[C@H]2C[C@@]2(O)[C@]1(Br)CCl,187 ± 3

isomer,energy
O=C1CPC1,0
CC(=O)C=P,25 ± 1
C=PCC=O,42 ± 1
OC1=CPC1,49 ± 1
OC12CP1C2,86 ± 2
C1OC12CP2,173 ± 1

isomer,energy
COC(=O)C(O)O,0
COC(O)C(=O)O,2 ± 1
COC(O)(O)C=O,53 ± 1
CO[C@]1(O)O[C@@H]1O,128 ± 1